Calculated reactions, lowest barriers found (electronic energies, gas phase; products apart; machine-learned potential, ±0.6 kcal/mol)

Reactant: C[C@@H]1CON[C@@]1(C)F
Product: CC1=NOCC1C.F
Barrier: 40.0 kcal/mol
Reaction energy: 1.8 kcal/mol

Reactant: C[C@@H]1CON[C@@]1(C)F
Product: C=C1NOCC1C.F
Barrier: 41.3 kcal/mol
Reaction energy: 19.6 kcal/mol

Reactant: C[C@@H]1CON[C@@]1(C)F
Product: CC1=C(C)NOC1.F
Barrier: 43.2 kcal/mol
Reaction energy: 16.8 kcal/mol